Calculated reactions, lowest barriers found (gas phase, electronic energies; products apart; machine-learned potential, ±0.5 kcal/mol)

ClC1=NCNCO1

| product | reaction energy (kcal/mol) | barrier (kcal/mol) | kind |
|---|---|---|---|
| C=[NH+]C/N=C(\[O-])Cl | +24 | 26 | ring opening |
| C=N.C=NC(=O)Cl | +25 | 29 | retro-[4+2] cycloaddition |
| C=NCNC(=O)Cl | -8 | 43 |  |
| O=CNC/N=C/Cl | -5 | 81 |  |